Easiest reactions found, calculated (gas phase, no zero-point energy; relative to separate molecules; products apart, ions in contact; closed-shell steps only)

Reactant: CS(=O)/C=C(\[O-])CC#N
Product: [CH2-][S+](O)/C=C(\[O-])CC#N
Barrier: 2.00 ± 0.03 eV
Reaction energy: 1.05 ± 0.03 eV

Reactant: CS(=O)/C=C(\[O-])CC#N
Product: C=C=N/C([O-])=C/S(C)=O
Barrier: 2.21 ± 0.03 eV
Reaction energy: 1.22 ± 0.03 eV

Reactant: CS(=O)/C=C(\[O-])CC#N
Product: C[S+](O)/[C-]=C(\[O-])CC#N
Barrier: 2.38 ± 0.03 eV
Reaction energy: 2.09 ± 0.03 eV

Reactant: CS(=O)/C=C(\[O-])CC#N
Product: CS(=O)/C([O-])=C/CC#N
Barrier: 3.06 ± 0.03 eV
Reaction energy: -0.03 ± 0.03 eV

---

Reactant: CC1=NCC1(C)P
Product: C=N/C(C)=C(/C)P
Barrier: 1.52 ± 0.02 eV
Reaction energy: 0.06 ± 0.02 eV

Reactant: CC1=NCC1(C)P
Product: C[C@]12CN[C@@]1(C)P2
Barrier: 2.76 ± 0.02 eV
Reaction energy: 0.28 ± 0.02 eV

Reactant: CC1=NCC1(C)P
Product: C=C(C)P.CC#N
Barrier: 2.77 ± 0.09 eV
Reaction energy: -0.08 ± 0.02 eV

Reactant: CC1=NCC1(C)P
Product: C=C1NCC1(C)P
Barrier: 3.29 ± 0.02 eV
Reaction energy: 0.28 ± 0.02 eV

---

Reactant: CCCC=C=O.CNOC#CS
Product: CCCCC(=O)C(=C=S)ONC
Barrier: 0.67 ± 0.04 eV
Reaction energy: -2.22 ± 0.04 eV

---

Reactant: C=C1CCP(C)C1Cl
Product: CP1C=C(CCl)CC1
Barrier: 1.75 ± 0.02 eV
Reaction energy: -0.14 ± 0.02 eV

Reactant: C=C1CCP(C)C1Cl
Product: C=PCC/C(C)=C/Cl
Barrier: 2.11 ± 0.02 eV
Reaction energy: 0.96 ± 0.02 eV

Reactant: C=C1CCP(C)C1Cl
Product: C[C@]12CCP(C1)[C@@H]2Cl
Barrier: 4.01 ± 0.02 eV
Reaction energy: -0.09 ± 0.02 eV

---

Reactant: O=CCOP(=O)(O)O.O=[O+][O-]
Product: O=P(O)(O)OCC1OOOO1
Barrier: 1.00 ± 0.04 eV
Reaction energy: 0.41 ± 0.04 eV

Reactant: O=CCOP(=O)(O)O.O=[O+][O-]
Product: O=CCOP(=O)(O)OOOO
Barrier: 1.07 ± 0.03 eV
Reaction energy: 0.77 ± 0.03 eV

Reactant: O=CCOP(=O)(O)O.O=[O+][O-]
Product: O=CCOP1(O)(O)OOOO1
Barrier: 1.41 ± 0.03 eV
Reaction energy: 0.99 ± 0.03 eV

---

Reactant: C#C/C(CO)=C(\C)C(C)(C)O
Product: C=C=C(CO)C(=C)C(C)(C)O
Barrier: 2.24 ± 0.02 eV
Reaction energy: -0.01 ± 0.02 eV

Reactant: C#C/C(CO)=C(\C)C(C)(C)O
Product: C#C[C@]1(CO)C[C@H]1C(C)(C)O
Barrier: 3.21 ± 0.09 eV
Reaction energy: 0.26 ± 0.02 eV

Reactant: C#C/C(CO)=C(\C)C(C)(C)O
Product: C#C[C@]1([C@H](C)C(C)(C)O)CO1
Barrier: 3.33 ± 0.02 eV
Reaction energy: 0.56 ± 0.02 eV

Reactant: C#C/C(CO)=C(\C)C(C)(C)O
Product: C=C=C1COC1(C)C(C)(C)O
Barrier: 4.24 ± 0.02 eV
Reaction energy: 0.16 ± 0.02 eV

---

Reactant: B[C@@H]1C[C@H](COCl)C1
Product: B[C@@H]1C[C@H](OCCl)C1
Barrier: 2.80 ± 0.02 eV
Reaction energy: -1.59 ± 0.02 eV

---

Reactant: CNC=C(C)C.O=C1C=NC1F
Product: CN[C@H]1C(C)(C)O[C@]12C=N[C@H]2F
Barrier: 2.27 ± 0.04 eV
Reaction energy: -0.41 ± 0.04 eV

---

Reactant: C=CO[C@H](CCl)[C@@H](C)CC
Product: CC=O.CCC(C)/C=C/Cl
Barrier: 2.21 ± 0.03 eV
Reaction energy: 0.28 ± 0.03 eV

Reactant: C=CO[C@H](CCl)[C@@H](C)CC
Product: C=COC(=C)C(C)CC.Cl
Barrier: 2.82 ± 0.03 eV
Reaction energy: 0.62 ± 0.03 eV

Reactant: C=CO[C@H](CCl)[C@@H](C)CC
Product: C=C.CCC(C)C(=O)CCl
Barrier: 4.22 ± 0.03 eV
Reaction energy: 0.29 ± 0.03 eV

Reactant: C=CO[C@H](CCl)[C@@H](C)CC
Product: C=CCC[C@H](C)[C@H](O)CCl
Barrier: 4.62 ± 0.03 eV
Reaction energy: -0.21 ± 0.03 eV

Reactant: C=CO[C@H](CCl)[C@@H](C)CC
Product: C[C@@H]1[C@@H](CCl)OCC[C@H]1C
Barrier: 5.01 ± 0.03 eV
Reaction energy: -0.87 ± 0.03 eV

---

Reactant: CC(=O)OP.CN1NC1=S
Product: CC(=O)[O+]=P.CN1NC1[S-]
Barrier: 1.59 ± 0.09 eV
Reaction energy: 1.38 ± 0.09 eV

Reactant: CC(=O)OP.CN1NC1=S
Product: C=C(OP)OC1(S)NN1C
Barrier: 1.75 ± 0.03 eV
Reaction energy: 0.63 ± 0.03 eV

---

Reactant: CC1CP(N)CS1
Product: C=CCP(N)CS
Barrier: 2.87 ± 0.02 eV
Reaction energy: 0.96 ± 0.02 eV

Reactant: CC1CP(N)CS1
Product: C/C=C/P(N)CS
Barrier: 3.32 ± 0.02 eV
Reaction energy: 0.82 ± 0.02 eV

Reactant: CC1CP(N)CS1
Product: CC(C)SCP=N
Barrier: 3.72 ± 0.02 eV
Reaction energy: 1.09 ± 0.02 eV

Reactant: CC1CP(N)CS1
Product: CSC(C)CP=N
Barrier: 3.74 ± 0.02 eV
Reaction energy: 1.28 ± 0.02 eV

Reactant: CC1CP(N)CS1
Product: NP1CCCSC1
Barrier: 3.89 ± 0.02 eV
Reaction energy: 0.05 ± 0.02 eV

Reactant: CC1CP(N)CS1
Product: CSC(C)/C=P/N
Barrier: 3.91 ± 0.02 eV
Reaction energy: 0.98 ± 0.02 eV

---

Reactant: CN1ONC1=S.O=C=C(O)N=O
Product: CN1ON=C1SC(=O)/C(O)=N/O
Barrier: 0.13 ± 0.04 eV
Reaction energy: -2.01 ± 0.04 eV

Reactant: CN1ONC1=S.O=C=C(O)N=O
Product: CN1ON(/C(O)=C(\O)N=O)C1=S
Barrier: 1.05 ± 0.04 eV
Reaction energy: -0.99 ± 0.04 eV